Addition, calculated barrier and reaction energy (gas phase, electronic energies; relative to separate molecules; from a machine-learned potential)

(barrier, reaction energy; kcal/mol)
C1=C(C2CCC2)CC1.C=P>>PCC1CCC1=C1CCC1  20 ± 1  -27 ± 1
C=CO.FC(F)C1=CCC1>>O=CC[C@@H]1CC[C@H]1C(F)F  26 ± 1  -39 ± 1
C=C1NC1C=O.CCC(F)C=O>>CC[C@@H](F)[C@H](O)CC1=N[C@H]1C=O  19 ± 1  -28 ± 1
C=CCC1=CCC1.O=CO>>C=CC[C@@H]1CC[C@H]1OC=O  36 ± 1  -20 ± 1
C=CC1=CCC1.c1c[nH]cn1>>C=C[C@@H]1CC[C@H]1n1ccnc1  53 ± 1  -22 ± 1
CC1=CCC1.c1ccoc1>>C=C1CC[C@@H]1[C@H]1C=COC1  46 ± 1  -6 ± 1
C#CC1=CCC1.O=CO>>O=CO/C=C/C1=CCC1  35 ± 1  -29 ± 1
C=CO.CC(=O)C1=CCC1>>CC(=O)C1(CC=O)CCC1  27 ± 1  -34 ± 1
C=CC(C)NS.N#CCCP>>C[C@H](NS)[C@@H](C)PCCC#N  49 ± 2  -21 ± 1
COC(=O)C1=CCC1.P>>COC(=O)[C@@H]1CC[C@H]1P  41 ± 1  -28 ± 1